Computed reactions, easiest found (electronic energies, gas phase; products apart; from a machine-learned potential, ±3 kJ/mol)

Start: C[C@@]1(F)[C@H](F)C[C@@]1(F)S
- C[C@]1(F)C(=S)C[C@H]1F.F: barrier 207 kJ/mol, ΔE +51 kJ/mol
- C[C@]1(F)C(S)=C[C@H]1F.F: barrier 267 kJ/mol, ΔE +55 kJ/mol
- C=C1[C@H](F)C[C@@]1(F)S.F: barrier 275 kJ/mol, ΔE +67 kJ/mol
- C[C@@]1(F)C=C[C@@]1(F)S.F: barrier 287 kJ/mol, ΔE +71 kJ/mol
- C[C@@H](F)[C@H](F)CC(F)=S: barrier 291 kJ/mol, ΔE -42 kJ/mol
- C[C@@H](F)[C@@](C)(F)C(F)=S: barrier 292 kJ/mol, ΔE -40 kJ/mol